Calculated reactions, lowest barriers found (gas phase, electronic energies; reactants and products apart; ±0.6 kcal/mol)

reaction, reaction energy, barrier (kcal/mol)
FC(=S)OC1([SiH3])CCO1 -> O=C(F)S.[SiH3]C1=CCO1 | 9 | 20
FC(=S)OC1([SiH3])CCO1 -> O=C(F)S.[SiH2]=C1CCO1 | 25 | 29
FC(=S)OC1([SiH3])CCO1 -> O=C([SiH3])CCSC(=O)F | -36 | 44
FC(=S)OC1([SiH3])CCO1 -> C=C.O=C([SiH3])OC(F)=S | 2 | 59
BC(C)=C(O)O.SC1C=NO1 -> BC(=C)C(O)(O)N1CC(S)O1 | -4 | 40
CCCC(O)(C#CCO)C=O -> C=CC.O=CC(O)=C=CCO | 17 | 52
CCCC(O)(C#CCO)C=O -> CCCC(=O)C#CCO.[C-]#[O+].[H][H] | 22 | 65
CCCC(O)(C#CCO)C=O -> CC/C=C(\C#CCO)C=O.O | 5 | 72
CCCC(O)(C#CCO)C=O -> C#CC(O)(C=O)CCC.C=O | 19 | 87
CC(CF)C(N)=C=N -> CC(CF)C(=N)C=N | -15 | 49
CC(CF)C(N)=C=N -> C[C@H]1[C@@H](F)[C@@]1(N)C=N | -2 | 50
CC(CF)C(N)=C=N -> C=CCF.NC#CN | 39 | 63
CC(CF)C(N)=C=N -> C[C@H](CF)[C@]1(N)C=N1 | 10 | 63
CC(CF)C(N)=C=N -> C/C=C(\N)C#N.CF | -6 | 78
C=CS[C@H]1C[C@@H]([C@H](C)Cl)O1 -> C=CSC=C.CC(Cl)C=O | 10 | 54
C=C=CC(C)(P)N1[BH2-][NH2+]1 -> C=CC1C(C)(P)[N+]12[BH2-]N2 | 2 | 35
C=C=CC(C)(P)N1[BH2-][NH2+]1 -> C=C=CC(C)(P)NBN | -71 | 37
C=C=CC(C)(P)N1[BH2-][NH2+]1 -> C#CC.CC(=P)N1[BH2-][NH2+]1 | 12 | 49
NC1=C(C=O)C(F)=CC1 -> N=C1CC=C(F)/C1=C/O | 4 | 10
NC1=C(C=O)C(F)=CC1 -> NC1C=CC(F)=C1C=O | 14 | 38
NC1=C(C=O)C(F)=CC1 -> NC1=CCC(F)=C1C=O | 7 | 41
CC(/C=C/N)(CO)C(O)O -> CC(C=O)(/C=C/N)CO.O | 11 | 44
CC(/C=C/N)(CO)C(O)O -> C[C@]1(CO)C[C@H](N)O[C@H]1O | -12 | 55
CC(/C=C/N)(CO)C(O)O -> C/C(=C/CN)CO.O=CO | 11 | 55
CC(/C=C/N)(CO)C(O)O -> C[C@]1(C(O)O)CO[C@H](N)C1 | -12 | 59
CC(/C=C/N)(CO)C(O)O -> CC(CO)(CC=N)C(O)O | 0 | 65
CC(/C=C/N)(CO)C(O)O -> CC(/[C-]=C/[NH3+])(CO)C(O)O | 72 | 77
CC(/C=C/N)(CO)C(O)O -> CC(/C=C/N)CO.O=CO | 6 | 85
CC(/C=C/N)(CO)C(O)O -> C=O.CC(/C=C/N)C(O)O | 22 | 93